Isomers by computed energy, kcal/mol (electronic energies, gas phase; best shapes found)

| isomer | energy |
|---|---|
| NCC1C=C(CCO)OCC1 | 0.0 |
| NCC(/C=C1\CCO1)CCO | 25.0 ± 0.8 |
| NCC(C#CCCO)CCO | 29.9 ± 0.8 |

| isomer | energy |
|---|---|
| C/C(CC=O)=N/O | 0.0 |
| C/C(CC=O)=N\O | 0.2 ± 0.5 |
| CC1(C=O)CN1O | 24.2 ± 0.5 |
| C[C@]1(N=O)C[C@H]1O | 32.5 ± 0.5 |

| isomer | energy |
|---|---|
| C=C(C#N)C(=S)Cl | 0.0 |
| N#CC1=C(Cl)SC1 | 1.3 ± 0.5 |
| S=C=C1CN=C1Cl | 29.8 ± 0.5 |
| C=NC(Cl)=C=C=S | 35.5 ± 0.5 |
| S=CC1=C(Cl)N=C1 | 54.9 ± 0.5 |
| [S-]C#CC[N+]#CCl | 82.1 ± 2.1 |

| isomer | energy |
|---|---|
| CC1=N/C(=C(\C)Br)C[SiH2]1 | 0.0 |
| C=C1N/C(=C(\C)Br)C[SiH2]1 | 6.8 ± 0.6 |
| CC1=[SiH]CC(C(C)Br)=N1 | 22.2 ± 0.6 |